Computed reactions, easiest found (gas phase, electronic energies; products apart)

{
  "reactant": "CCC(=C=S)C1CSS1",
  "reactions_kcal_mol": [
    {
      "product": "CCC1=CCS(=S)C1=S",
      "reaction_energy": -13.3,
      "barrier": 20.0,
      "error": 0.7,
      "type": "[2,3] sigmatropic shift"
    },
    {
      "product": "C=S.CCC1=CSC1=S",
      "reaction_energy": 24.1,
      "barrier": 35.1,
      "error": 0.6
    },
    {
      "product": "C1=CSS1.CCC#CS",
      "reaction_energy": 32.7,
      "barrier": 52.9,
      "error": 0.6
    },
    {
      "product": "C=S.CCC(=C=S)C=S",
      "reaction_energy": 23.3,
      "barrier": 56.5,
      "error": 2.1,
      "type": "retro-[2+2] cycloaddition"
    }
  ]
}